Computed activation energies (electronic energies, gas phase; relative to separate molecules; closed-shell steps only)

# N/C=C\[N+](=O)[O-]

| product | barrier (kcal/mol) | kind |
|---|---|---|
| N=C/C=[N+](/[O-])O | 13.5 ± 0.4 | [1,5] hydrogen shift |
| NC=C=[N+]([O-])O | 62.3 ± 0.4 | [1,3] hydrogen shift |
| N/C=C\ON=O | 69.5 ± 2.0 | [1,2] shift of a group |


# C/N=c1/occ(O)s1.CNNC(C)=S

| product | barrier (kcal/mol) | kind |
|---|---|---|
| C/N=C1/O[C@H]([C@@](C)(S)NNC)C(=O)S1 | 12.8 ± 1.0 | addition |


# CC(F)(S)O/C=C/CCN

| product | barrier (kcal/mol) | kind |
|---|---|---|
| CC(F)=S.NCCCC=O | 36.0 ± 0.7 |  |
| CC(=S)O/C=C/CCN.F | 37.3 ± 0.7 | loss of hydrogen fluoride |
| CC(F)=S.NCC/C=C/O | 43.9 ± 0.7 |  |
| C=C(S)O/C=C/CCN.F | 53.4 ± 0.7 | loss of hydrogen fluoride |
| C=CCOC(C)(F)S.C=N | 54.3 ± 0.7 |  |
| C=C(F)S.NCCCC=O | 58.0 ± 0.7 |  |
| C=C(F)O/C=C/CCN.S | 61.9 ± 0.7 | loss of hydrogen sulfide |


# C#CC1(S)CO1.N=NC1=CCO1

| product | barrier (kcal/mol) | kind |
|---|---|---|
| S[C@]1(C2=CNN=C3OC[C@H]23)CO1 | 23.1 ± 0.9 | [4+2] cycloaddition |
| C#CC1([S-])CO1.N=NC1=[O+]CC1 | 25.8 ± 2.2 | hydrogen transfer between molecules |
| N=N[C@]1(/C=C/[C@@]2(S)CO2)C=CO1 | 43.7 ± 0.8 | addition |


# C=CN

| product | barrier (kcal/mol) | kind |
|---|---|---|
| CC=N | 65.4 ± 0.2 | [1,3] hydrogen shift |
| [CH-]=C[NH3+] | 74.4 ± 0.2 | [1,3] hydrogen shift |
| C#C.N | 104.3 ± 0.2 | loss of ammonia |


# C1=C[C@]2(C[C@@H]2[C@@H]2CCP2)N=N1

| product | barrier (kcal/mol) | kind |
|---|---|---|
| C(/Cc1cc[nH]n1)=C1\CCP1 | 45.6 ± 0.8 |  |